Calculated reactions (electronic energies, gas phase; relative to separate molecules; closed-shell steps only)

product, barrier (kcal/mol)

# C=C1C(C(C)C)=CC1[SiH3]
C=C=C(/C=C\[SiH3])C(C)C	37 ± 1  (ring opening)
C=C=C(/C=C/[SiH3])C(C)C	41 ± 1  (ring opening)
CC1=C(C(C)C)[C@@H]2[SiH2][C@H]12	60 ± 1
CC(C)C1=C(C[SiH3])C=C1	65 ± 1  ([1,5] shift of a group)
CC1=C(C(C)C)C=C1[SiH3]	81 ± 1  ([1,5] hydrogen shift)
C=C1[C@@H]([SiH3])C[C@]12C[C@H]2C	82 ± 2

# C/C(F)=C1\CS1.CNOCCO
CNOCCO[C@@](C)(F)[C@H]1CS1	52 ± 1  (addition)

# CNC(C)(F)[SiH2]O
CN/C(C)=[SiH]\O.F	44 ± 1  (loss of hydrogen fluoride)
CN1[Si@@H](O)[C@]1(C)F.[H][H]	73 ± 1  (loss of hydrogen)

# C/N=N\OOC.C=C/C=C/O
COON1C(O)C=CCN1C	32 ± 1  ([4+2] cycloaddition)
C=NN(OOC)C(C)/C=C/O	38 ± 1  (addition)

# CCC1(CC)[BH2-][NH2+]1
CCC(BN)CC	40 ± 1
[BH3-][NH+]=C(CC)CC	50 ± 1
CCC1(CC)BN1.[H][H]	50 ± 1  (loss of hydrogen)
BNC(CC)CC	59 ± 1

# CC1(Cl)CN1N.O=C1C=CCO1
C[C@@]1(Cl)CN1N[C@@H]1COC(=O)C1	51 ± 1  (addition)

# CCC(F)(CC)NP
CCC(CC)=NP.F	42 ± 1  (loss of hydrogen fluoride)
CC[C-](CC)N[PH2+]F	43 ± 1  ([1,3] shift of a group)
C/C=C(\CC)NP.F	43 ± 1  (loss of hydrogen fluoride)
C/C=C(/F)CC.NP	87 ± 1
CCC1(F)CCPN1.[H][H]	94 ± 1  (loss of hydrogen)
CC.CC/C(F)=N/P	102 ± 1  (loss of ethane)
CC[C@@H](F)[C@@H](C)NP	116 ± 1

# C/C=C1/CNC1=O
C=CC1=C(O)NC1	49 ± 1  ([1,5] hydrogen shift)
C/C=C1/CN=C1O	63 ± 1  ([1,3] hydrogen shift)
C=C=CC.N=C=O	64 ± 1  (retro-[2+2] cycloaddition)
C=[NH+]C([O-])=C=CC	64 ± 1  (ring opening)
C=N.CC=C=C=O	73 ± 1  (retro-[2+2] cycloaddition)
C/C=C/CN=C=O	91 ± 1
CCC(=C=O)C=N	97 ± 2